Isomers, calculated energies in eV (gas phase, electronic energies; best shapes found; machine-learned potential, ±0.03 eV)

| isomer | energy |
|---|---|
| CC1(C)CC=CC1N | 0.00 |
| CC1(C)CC[C@H]2N[C@H]21 | 0.34 |
| CC(C)C/C=C\C=N | 0.47 |

| isomer | energy |
|---|---|
| B[C@H](C)[C@@H]1[C@@H](O)C=N[C@H]1F | 0.00 |
| B[C@H](C)[C@H](C=O)[C@H](F)N=C | 0.33 |
| B[C@H](C)[C@@H]1[C@H]2O[C@H]2N[C@H]1F | 0.51 |
| B[C@H](C)C[C@H](F)/N=C\C=O | 0.52 |